Easiest calculated reactions found for C=CN, by partner (electronic energies, gas phase; reactants and products apart; closed-shell steps only; ±0.5 kcal/mol)

| partner | products | barrier (kcal/mol) | reaction energy (kcal/mol) |
|---|---|---|---|
| formic acid | CC(N)OC=O | 15 | -19 |
| dimethylborane | CBCC(C)N | 19 | -20 |
| trimethylphosphine | C.C=CNP(C)C | 84 | -8 |
| methanol | COC(C)N | 41 | -20 |
| furan | N[C@@H]1C[C@H]2C=C[C@@H]1O2 | 28 | -9 |
| dimethylamine | CC(N)N(C)C | 48 | -20 |
| vinyl alcohol | CC(N)CC=O | 22 | -30 |
| phenol | C[C@@H](N)[C@H]1C=CC=CC1=O | 20 | -4 |
| water | CC(N)O | 44 | -16 |
| hydrogen sulfide | CC(N)S | 30 | -20 |
| boron trifluoride | NC(F)CB(F)F | 18 | +12 |
| hydrogen chloride | CC=N.Cl | 8 | -3 |